Isomers, calculated energies in eV (electronic energies, gas phase; best shapes found; from a machine-learned potential)

OC1(Cl)N(S)CCN1Cl  0.00
ON1CCN(S)C1(Cl)Cl  0.73 ± 0.03
CCN(S)C(Cl)(Cl)N=O  1.70 ± 0.03
[O-][NH+]1CCN(S)C1(Cl)Cl  1.76 ± 0.03

---

C=CCN(C)C(C)=O  0.00
C/N=C/CCC(C)=O  0.08 ± 0.03
CN1C=CCC1(C)O  0.13 ± 0.03

---

C#CC=C=O  0.00
C=C=C=C=O  0.18 ± 0.01
C#CC#CO  1.21 ± 0.01

---

CCC1(C)B(CP)SP1S  0.00
CCC(C)B(CP)SP=S  0.09 ± 0.03
CCC(C)(P=S)B(S)CP  0.58 ± 0.03
CCC(C)P(S)S/B=C\P  1.50 ± 0.03